Lowest calculated barriers found (electronic energies, gas phase; reactants and products apart; closed-shell steps only)

From C[C@@]1([SiH3])CCO[C@H]2CC[C@]21C

| product | barrier (kJ/mol) | reaction energy (kJ/mol) |
|---|---|---|
| C[C@]1([C@](C)([SiH3])CCO)C=CC1 | 300 ± 3 | 87 ± 3 |
| C=C[C@]1(C)[CH-][OH+]CC[C@@]1(C)[SiH3] | 476 ± 9 | 348 ± 3 |

* * *

From C=C(C)C(C)(C)[SiH2]C

| product | barrier (kJ/mol) | reaction energy (kJ/mol) |
|---|---|---|
| C[SiH2]CC(C)=C(C)C | 188 ± 2 | -15 ± 2 |
| C[SiH]1C(C)(C)C1(C)C | 230 ± 2 | 49 ± 2 |
| C=[SiH2].CC(C)=C(C)C | 231 ± 2 | 208 ± 2 |

* * *

From CC(=S)C(Br)C(Br)Br

| product | barrier (kJ/mol) | reaction energy (kJ/mol) |
|---|---|---|
| Br.CC1=C(Br)C(Br)S1 | 194 ± 2 | 69 ± 2 |
| C/C(S)=C(\Br)C(Br)Br | 232 ± 2 | 10 ± 2 |
| C=C(S)C(Br)C(Br)Br | 254 ± 2 | 17 ± 2 |

* * *

From C/C(CO)=N/C(C)N

| product | barrier (kJ/mol) | reaction energy (kJ/mol) |
|---|---|---|
| CC(=N)CO.CC=N | 242 ± 2 | 52 ± 2 |
| C=C(CO)NC(C)N | 271 ± 2 | 12 ± 2 |

* * *

From C/C(N)=C(\C)P.C=C([SiH3])CO

| product | barrier (kJ/mol) | reaction energy (kJ/mol) |
|---|---|---|
| CC(=N)[C@@](C)(P)C[C@H]([SiH3])CO | 151 ± 3 | -82 ± 3 |
| CC(=N)[C@@](C)(P)[C@@](C)([SiH3])CO | 165 ± 3 | -76 ± 3 |
| CC(=N)[C@@](C)(P)[C@](C)([SiH3])CO | 168 ± 3 | -78 ± 3 |

* * *

From CC(=O)C(C)(F)C#CO

| product | barrier (kJ/mol) | reaction energy (kJ/mol) |
|---|---|---|
| C[C@@]1(O)C(=C=O)[C@@]1(C)F | 126 ± 3 | -15 ± 3 |
| CC(=O)C(C)=C=C=O.F | 202 ± 3 | -33 ± 3 |
| CC(=O)C(C)(F)C=C=O | 269 ± 3 | -133 ± 3 |
| C=C(O)C(C)(F)C#CO | 303 ± 3 | 49 ± 3 |

* * *

From CCN(C)/C(F)=C\OC(C)N

| product | barrier (kJ/mol) | reaction energy (kJ/mol) |
|---|---|---|
| CC=N.CCN(C)C(F)C=O | 149 ± 3 | 27 ± 3 |
| CC=N.CCN(C)/C(F)=C\O | 212 ± 3 | 56 ± 3 |

* * *

From CNC1CSC=C(S)N1

| product | barrier (kJ/mol) | reaction energy (kJ/mol) |
|---|---|---|
| CNC1CSC=C([S-])[NH2+]1 | 164 ± 3 | 86 ± 3 |
| C/N=C/CSCC(=N)S | 170 ± 3 | 38 ± 3 |
| CNC1CSCC(=S)N1 | 189 ± 3 | -40 ± 3 |
| C/N=C/CS/C=C(\N)S | 270 ± 3 | 43 ± 3 |
| CNC1CSC=C([SH2+])[N-]1 | 289 ± 3 | 262 ± 3 |
| CN/C=C/SCC(=N)S | 290 ± 3 | 43 ± 3 |
| CNC(C)/N=C(/S)C=S | 351 ± 3 | 88 ± 3 |

* * *

From C/C=N/C(=O)S.FCNS

| product | barrier (kJ/mol) | reaction energy (kJ/mol) |
|---|---|---|
| CC(NC(=O)S)SNCF | 130 ± 3 | -128 ± 3 |

* * *

From O=C1SNC1=S

| product | barrier (kJ/mol) | reaction energy (kJ/mol) |
|---|---|---|
| N=C1SOC1=S | 137 ± 9 | 67 ± 2 |
| O=C=C([S-])[NH+]=S | 149 ± 9 | 91 ± 9 |
| N=C=S.O=C=S | 167 ± 9 | -142 ± 2 |
| O=C1SN=C1S | 183 ± 2 | 26 ± 2 |

* * *

From FCC1C[SiH2]OC=C1Cl

| product | barrier (kJ/mol) | reaction energy (kJ/mol) |
|---|---|---|
| C=C1C[SiH2]OC=C1Cl.F | 260 ± 3 | 32 ± 3 |
| C=C(C)/C(Cl)=C\O[SiH2]F | 275 ± 3 | -127 ± 3 |
| O=C/C(Cl)=C(/CF)C[SiH3] | 311 ± 3 | 165 ± 3 |
| C=C(Cl)C(CF)C[SiH]=O | 348 ± 3 | 72 ± 3 |
| Cl.FCC1=C=CO[SiH2]C1 | 363 ± 3 | 213 ± 3 |
| C=[SiH]OC/C(Cl)=C/CF | 374 ± 3 | 176 ± 3 |

* * *

From CC(C)[C@@](O)(S)[C@@H](C)[C@@H](C)O

| product | barrier (kJ/mol) | reaction energy (kJ/mol) |
|---|---|---|
| CC(C)C(=O)[C@@H](C)[C@@H](C)O.S | 189 ± 3 | 17 ± 3 |